[1,5] shift of a group, calculated (gas phase, no zero-point energy; closed-shell steps only)

barrier, reaction energy in eV
N/C=C/C=C\CCl>>C=C/C=C\C(N)Cl  1.15 ± 0.02  0.09 ± 0.02
O=C(O)/C=C(\Oc1ccccc1)C1CC1>>O=C(/C=C(/O)Oc1ccccc1)C1CC1  2.08 ± 0.03  0.40 ± 0.03
C#C/C=C\C1CC1>>C1=CC=CCCC=1  2.27 ± 0.09  -0.35 ± 0.01
O=[N+]([O-])/C=C\C1CC1>>[O-][N+]1=CC=CCCO1  2.28 ± 0.09  -0.16 ± 0.02
C#C/C=C1\CCC1Br>>BrC=C=CC1=CCC1  2.49 ± 0.09  0.17 ± 0.02
CO/C=C(/C1CC1)[N+](=O)[O-]>>CO[N+](=O)/C(=C\[O-])C1CC1  2.50 ± 0.03  0.08 ± 0.03
C=C/C(=C/C#N)C1CC1>>C=CC1=CCCN=C=C1  2.52 ± 0.09  0.90 ± 0.03
CS/C(=C\c1ccco1)C1CC1>>CC1C=CO/C1=C/C(=S)C1CC1  2.63 ± 0.04  0.25 ± 0.04
C[Si](C)(C)/C(=C/S(C)(=O)=O)C1CC1>>C[Si](C)(C)C1=CCCOS(C)(=O)=C1  2.83 ± 0.10  0.98 ± 0.04
CC=C=C(N=O)/C(C)=N/C>>C#CC(=N\OC)/C(C)=N/C  2.90 ± 0.03  -0.17 ± 0.03
CC/C=C(\C=N)C(C)N>>C=C/C(=C\NC)C(C)N  3.34 ± 0.03  0.43 ± 0.03
CS(=O)/C=C/C1CC1>>C[S+]1[CH-]C=CCCO1  3.42 ± 0.09  0.48 ± 0.02